Computed reactions and their energies (electronic energies, gas phase; products apart, ions in contact; closed-shell steps only; machine-learned potential)

NS/C(Br)=C1\C(=S)CN1SN

| product | reaction energy (kcal/mol) |
|---|---|
| NSN1CC2([S-])[NH2+]SC(Br)=C12 | 31.5 ± 0.8 |
| N=[S+]N1CC([S-])=C1C(Br)SN | 19.2 ± 0.8 |
| N/[S+]=C(\Br)C1=NCC1=S.N[S-] | 37.4 ± 2.1 |
| NSC1=C(C(=S)Br)N(SN)C1 | 0.4 ± 0.8 |

---

CCC(F)CCCS

| product | reaction energy (kcal/mol) |
|---|---|
| CC/C=C/CCS.F | 15.0 ± 0.6 |
| C/C=C\CCCS.F | 15.4 ± 0.6 |
| CC/C=C\CCS.F | 16.6 ± 0.6 |
| C=CCC(F)CC.S | 21.2 ± 0.6 |

---

CO[C@H]1NSS[C@@]1(CCl)N=O

| product | reaction energy (kcal/mol) |
|---|---|
| CO[C@H]1NSSC[C@@]1(Cl)N=O | -5.1 ± 0.8 |
| CO[C@@H](N=S)[C@](S)(CCl)N=O | 35.2 ± 2.1 |
| CO.O=NC1(CCl)C=NSS1 | 13.9 ± 0.8 |